Computed reactions and their energies (gas phase, no zero-point energy; products apart; closed-shell steps only; from a machine-learned potential)

From O=C=C1CN1C=S
→ [O-]C1=C2C[N+]2=CS1: ΔE 2 ± 2 kJ/mol
→ C=C(C#[O+])/N=C/[S-]: ΔE 0 ± 2 kJ/mol
→ O=C=C1CSC=N1: ΔE -187 ± 2 kJ/mol
→ O=C=C1CN=CS1: ΔE -182 ± 2 kJ/mol
→ O=C=C=C/N=C\S: ΔE -74 ± 2 kJ/mol
→ O=C(C=S)C1=NC1: ΔE -16 ± 2 kJ/mol
→ C1#COSC=NC1: ΔE 135 ± 2 kJ/mol

From CSC1([SiH3])ONC=C1C
→ CSC(=O)/C(C)=C\N[SiH3]: ΔE -293 ± 3 kJ/mol
→ CS.Cc1cnoc1[SiH3]: ΔE -50 ± 3 kJ/mol
→ CS/C(O[SiH3])=C(\C)C=N: ΔE -230 ± 3 kJ/mol
→ CSC(C)(C=N)C(=O)[SiH3]: ΔE -145 ± 3 kJ/mol
→ C=S.CC1=C([SiH3])ONC1: ΔE 107 ± 3 kJ/mol

From CN(/N=C/Cl)OCO
→ C/N=N/CCl.O=CO: ΔE -147 ± 2 kJ/mol
→ C/N=N/C(O)Cl.C=O: ΔE -64 ± 2 kJ/mol
→ C=O.CN(O)/N=C/Cl: ΔE 74 ± 2 kJ/mol
→ C[NH+](/N=[C-]/Cl)OCO: ΔE 195 ± 2 kJ/mol
→ CN1NC(Cl)OCO1: ΔE -15 ± 2 kJ/mol

From C#COC(N)(N)CCl
→ C=C=O.N=C(N)CCl: ΔE -90 ± 2 kJ/mol
→ C#CO.N=C(N)CCl: ΔE 50 ± 2 kJ/mol

From CPCCC(O)C(=O)F
→ CPCCC=O.F.[C-]#[O+]: ΔE 91 ± 3 kJ/mol
→ CP1CCC(O)C1=O.F: ΔE 18 ± 3 kJ/mol
→ CP(F)CCC(O)C=O: ΔE -46 ± 3 kJ/mol
→ CPCC[C@@H]1O[C@@]1(O)F: ΔE 109 ± 3 kJ/mol
→ CPCCC(O)=C=O.F: ΔE 164 ± 3 kJ/mol
→ C=CPC.O/C=C(\O)F: ΔE 213 ± 3 kJ/mol
→ CP1CC[C@@H](O)[C@@H](F)O1: ΔE -51 ± 3 kJ/mol
→ CP1CC[C@@H](O)[C@H](F)O1: ΔE -45 ± 3 kJ/mol
→ CCPC.O=CC(=O)F: ΔE 100 ± 3 kJ/mol

From C=N[C@@H]1OC(C)(C)[C@@H]1S
→ CC1(C)O[C@H]2NCS[C@H]21: ΔE -76 ± 3 kJ/mol
→ C/N=C\OC(C)(C)C=S: ΔE -7 ± 3 kJ/mol
→ C=N/C=C\S.CC(C)=O: ΔE 18 ± 3 kJ/mol
→ C=N[C@H](O)[C@@H](S)C(=C)C: ΔE -9 ± 3 kJ/mol

From C=C[C@@H]1S[C@@H](N)C(=O)[C@@H]1N
→ C/C=C/SC(N)C(=O)C=N: ΔE 49 ± 3 kJ/mol
→ N[C@@H]1S[C@H]2CCN[C@H]2C1=O: ΔE -52 ± 3 kJ/mol

From CO[C@@]1(C)C[C@@]1(Cl)N(C)C
→ C=C(N(C)C)C(C)(Cl)OC: ΔE -28 ± 3 kJ/mol
→ COC1(C)C=C1N(C)C.Cl: ΔE 145 ± 3 kJ/mol

From O=CCOC1=NCOC1
→ O=CCN1COCC1=O: ΔE -68 ± 3 kJ/mol
→ C=NC(C=O)OCC=O: ΔE 76 ± 3 kJ/mol
→ O=CCOC1=NC[OH+][CH-]1: ΔE 276 ± 3 kJ/mol
→ C=N/C(=C\O)OCC=O: ΔE 109 ± 3 kJ/mol

From CCCNC(=N)/C(=N\S)SC
→ CCCNC(=N)/C(=[NH+]\[S-])SC: ΔE 25 ± 3 kJ/mol
→ CCCN=C=N.CS/C=N/S: ΔE 104 ± 3 kJ/mol
→ CCCNC#N.CS/C=N/S: ΔE 88 ± 3 kJ/mol
→ C=NC(=N)/C(=N\S)SC.CC: ΔE 126 ± 3 kJ/mol

From C=CC(=S)NCO
→ C=CC(=N)S.C=O: ΔE 131 ± 2 kJ/mol
→ C=C/C(S)=N\CO: ΔE 70 ± 2 kJ/mol
→ C=CC1=NCS1.O: ΔE 97 ± 2 kJ/mol
→ C=C/C([S-])=N/C[OH2+]: ΔE 237 ± 2 kJ/mol
→ C=CC(=S)N=C.O: ΔE 104 ± 2 kJ/mol
→ C=CC(N)=S.C=O: ΔE 86 ± 2 kJ/mol
→ CC1S/C1=N\CO: ΔE 74 ± 2 kJ/mol
→ SC1=CCOCN1: ΔE 32 ± 2 kJ/mol
→ OC/N=C1/CCS1: ΔE 33 ± 2 kJ/mol

From N/C=C(\Cl)SC1=C=C=CC1
→ N/C=C(\Cl)SC1C#CC=C1: ΔE -33 ± 9 kJ/mol
→ N/C=C(\Cl)SC1=CCC#C1: ΔE -43 ± 9 kJ/mol
→ [NH-]/C=C(Cl)/[S+]=C1\C=C=CC1: ΔE -85 ± 9 kJ/mol
→ N/C=C\Cl.S=C1C#CC=C1: ΔE 62 ± 9 kJ/mol